Computed reactions, easiest found (electronic energies, gas phase; reactants and products apart; closed-shell steps only; machine-learned potential)

CC#CC1C=NNO1
→ C#[N+][NH-].CC#CC=O: barrier 125 ± 2 kJ/mol, reaction energy +79 ± 2 kJ/mol
→ CC#CC(=O)CN=N: barrier 173 ± 3 kJ/mol, reaction energy -105 ± 2 kJ/mol
→ C/C=C1/[C@H]2N=NO[C@@H]12: barrier 185 ± 3 kJ/mol, reaction energy -32 ± 2 kJ/mol
→ CC#CC(C=O)N=N: barrier 194 ± 2 kJ/mol, reaction energy -84 ± 2 kJ/mol
→ C=C=C1[C@H]2NNO[C@@H]12: barrier 275 ± 2 kJ/mol, reaction energy +132 ± 2 kJ/mol
C=NC(F)Br.CCCCC=N
→ CCC[C@@H](C=N)CN[C@@H](F)Br: barrier 305 ± 3 kJ/mol, reaction energy -102 ± 3 kJ/mol
CC(C)(N=C=O)C(N)CSN
→ C=C(N)C(C)(C)N=C=O.NS: barrier 256 ± 4 kJ/mol, reaction energy +93 ± 3 kJ/mol
→ CC1(C)NC(=O)NC1CSN: barrier 261 ± 3 kJ/mol, reaction energy -85 ± 3 kJ/mol
→ CC(C)=NC=O.N=CCSN: barrier 292 ± 3 kJ/mol, reaction energy +142 ± 3 kJ/mol
→ CC(C)(C=N)N=C=O.CSN: barrier 431 ± 3 kJ/mol, reaction energy +84 ± 3 kJ/mol
→ CC(C)N=C=O.N=CCSN: barrier 440 ± 3 kJ/mol, reaction energy +86 ± 3 kJ/mol
NCOC(Cl)=C=O
→ C=N.O=CC(=O)Cl: barrier 120 ± 3 kJ/mol, reaction energy -25 ± 2 kJ/mol
→ [NH2+]=CO/C(Cl)=C/[O-]: barrier 141 ± 2 kJ/mol, reaction energy +94 ± 2 kJ/mol
→ OC1=C(Cl)OCN1: barrier 159 ± 2 kJ/mol, reaction energy -47 ± 2 kJ/mol
CC(NS)ONCCO
→ C/C=N/S.OCCNO: barrier 252 ± 3 kJ/mol, reaction energy +60 ± 3 kJ/mol
→ C=CNS.OCCNO: barrier 271 ± 3 kJ/mol, reaction energy +87 ± 3 kJ/mol
→ C=CNOC(C)NS.O: barrier 326 ± 3 kJ/mol, reaction energy +39 ± 3 kJ/mol
→ CC(NS)OCNCO: barrier 355 ± 3 kJ/mol, reaction energy -127 ± 3 kJ/mol
C/C(=C\SCO)CN
→ C=O.CC(C=S)CN: barrier 165 ± 2 kJ/mol, reaction energy +86 ± 2 kJ/mol
→ C/C(=C\S)CN.C=O: barrier 222 ± 2 kJ/mol, reaction energy +80 ± 2 kJ/mol
→ C=C(C=S)CN.CO: barrier 289 ± 9 kJ/mol, reaction energy +94 ± 2 kJ/mol
→ CC1(CSCO)CN1: barrier 327 ± 2 kJ/mol, reaction energy +47 ± 2 kJ/mol
O=CCN1CC[C@@H]2O[C@@]21Cl
→ O=CCN1CCC(=O)C1Cl: barrier 142 ± 3 kJ/mol, reaction energy -81 ± 3 kJ/mol
→ O=CCN1CC=CC1(O)Cl: barrier 277 ± 3 kJ/mol, reaction energy -80 ± 3 kJ/mol
→ O[C@H]1CN2C[C@@H]1[C@@H]1O[C@@]12Cl: barrier 375 ± 3 kJ/mol, reaction energy +18 ± 3 kJ/mol
CC=C=C=C(C)/C(N)=C/C
→ CC1=C(N)[C@@H](C)[C@@H](C)C#C1: barrier 201 ± 3 kJ/mol, reaction energy +82 ± 3 kJ/mol
→ C=CC1(N)C(C)=C1/C=C\C: barrier 257 ± 3 kJ/mol, reaction energy +52 ± 3 kJ/mol
→ CC=C=C=C(C)C(=N)CC: barrier 292 ± 3 kJ/mol, reaction energy -7 ± 3 kJ/mol